Calculated reactions, lowest barriers found (gas phase, no zero-point energy; products apart; closed-shell steps only; from a machine-learned potential)

Reactant: C1C[C@@H]2[OH+][C@@H]2C1
Product: OC1C[CH+]CC1
Barrier: 65 ± 1 kJ/mol
Reaction energy: 31 ± 1 kJ/mol

Reactant: NOC(=O)C(=O)NO
Product: NOC(=O)C(O)N=O
Barrier: 267 ± 2 kJ/mol
Reaction energy: 105 ± 2 kJ/mol

Reactant: C/C(Br)=C(/C)N=S
Product: C=C(Br)/C(C)=N\S
Barrier: 72 ± 9 kJ/mol
Reaction energy: -37 ± 9 kJ/mol

Reactant: C/C(Br)=C(/C)N=S
Product: CC1=NSC1(C)Br
Barrier: 81 ± 9 kJ/mol
Reaction energy: -61 ± 9 kJ/mol

Reactant: C/C(Br)=C(/C)N=S
Product: CC(Br)=C=[N+](C)[S-]
Barrier: 317 ± 9 kJ/mol
Reaction energy: 95 ± 9 kJ/mol

Reactant: CC1=NN[C@@](F)(S)[C@H]1SNN
Product: CC1=NNC(=S)C1SNN.F
Barrier: 115 ± 3 kJ/mol
Reaction energy: -7 ± 3 kJ/mol

Reactant: CC1=NN[C@@](F)(S)[C@H]1SNN
Product: CC1=N[NH2+][C@@](F)([S-])[C@H]1SNN
Barrier: 147 ± 3 kJ/mol
Reaction energy: 68 ± 4 kJ/mol

Reactant: CC1=NN[C@@](F)(S)[C@H]1SNN
Product: C/C(CSNN)=N/NC(F)=S
Barrier: 325 ± 3 kJ/mol
Reaction energy: 33 ± 3 kJ/mol